Easiest computed reactions found for ClCCl, by partner (gas phase, no zero-point energy; reactants and products apart; closed-shell steps only)

| partner | products | barrier (kcal/mol) | reaction energy (kcal/mol) |
|---|---|---|---|
| dimethylborane | CB(C)C(Cl)Cl.[H][H] | 32.9 ± 0.4 | -0.2 ± 0.4 |
| nitrone | CN(O)CC(Cl)Cl | 38.5 ± 0.5 | -21.6 ± 0.5 |
| hydroxyborane | OBC(Cl)Cl.[H][H] | 44.2 ± 0.3 | 0.3 ± 0.3 |
| 2-methoxybutadiene | C=CC(Cl)(CCCl)OC | 47.5 ± 0.7 | -23.0 ± 0.6 |
| methanethiol | CSCCl.Cl | 48.3 ± 0.4 | -8.6 ± 0.4 |
| hydrazine | Cl.NNCCl | 48.5 ± 0.4 | -11.0 ± 0.3 |
| 1,3-butadiene | C/C=C\CC(Cl)Cl | 49.7 ± 2.1 | -24.9 ± 0.5 |
| formonitrile oxide | O/N=C\C(Cl)Cl | 50.4 ± 0.5 | -31.9 ± 0.4 |
| cyclopentadiene | ClC(Cl)C1C=CCC1 | 52.3 ± 0.6 | -23.2 ± 0.6 |
| 1-methoxybutadiene | CO/C=C/C(C)C(Cl)Cl | 53.0 ± 2.1 | -24.8 ± 0.6 |
| ethanol | CCOCCl.Cl | 55.8 ± 0.5 | -4.8 ± 0.4 |
| hydrogen fluoride | Cl.FCCl | 57.8 ± 0.3 | 3.1 ± 0.3 |
| hydrogen cyanide | Cl/C=N\CCl | 63.3 ± 0.4 | -8.4 ± 0.3 |
| silane | CCl.[SiH3]Cl | 68.0 ± 0.3 | -39.8 ± 0.3 |